Calculated reaction energies (electronic energies, gas phase; products apart; closed-shell steps only; from a machine-learned potential, ±0.6 kcal/mol)

product, reaction energy (kcal/mol)

CC(=O)SCOC=N
C=S.CC(=O)NC=O	4.6
C=O.CC(=S)OC=N	30.8
C=S.CC(=O)OC=N	19.1
C#N.CC(=O)SCO	8.9
C=C=O.N=COCS	33.9
C=C(O)SCOC=N	20.5
C=N.CC(=O)SC=O	18.0

---

C=C(C)C/N=C(\F)C([SiH3])S
C=C(C)CN/C(F)=C(\[SiH3])S	6.0
C=C(C)/C=N/C(F)=C\[SiH3].S	13.4
C#CC.C=N[C@H](F)[C@@H]([SiH3])S	42.5

---

C=N[C@H](NC)[C@H](F)C#N
C/N=C/C(F)C#N.C=N	19.1
CN/C=N/CN=C=CF	23.6
C=N/C=N/C.N=C=CF	48.8
C/N=C\C(F)C#N.C=N	23.3
C=N/C(=C/C#N)NC.F	-4.4
C#N.C=N/C(=C\F)NC	24.4
C=N[C@H]1[C@H](F)C(=N)N1C	7.0
N#CC(F)C1NCCN1	-13.4
CN[C@H]1N=CN=C[C@H]1F	-4.3

---

OC(S)C(=S)CCS
O[C@H]1S[C@@]1(S)CCS	2.1
[OH2+]C([S-])C(=S)CCS	31.0
O.S=CC(=S)CCS	13.1
C=C(S)C(O)S.C=S	32.0
OC1SCCC1(S)S	-12.9
O=CC(=S)CCS.S	14.3
OC(S)/C(S)=C\CS	6.2
O/C(S)=C(/S)CCS	2.3

---

C=C(CO)C(Cl)(NC)OF
C=C(CO)C(F)(NC)OCl	-42.0
C=C(CO)OC(F)(Cl)NC	-76.0
C=C(CO)C1(Cl)ON1C.F	-26.2
C=C(F)CO.CNC(=O)Cl	-84.6

---

CC[Si](C)(C)NC
C[CH-][Si](C)(C)[NH2+]C	55.2
CC.CN=[Si](C)C	48.0
C.CC/[Si](C)=N/C	48.2
C.CC/[Si](C)=N\C	48.6
C=N.CC[SiH](C)C	42.6
C.C=[Si](CC)NC	49.3
C.C/C=[Si](\C)NC	49.9
C.CC[Si]1(C)CN1	42.1